Calculated reactions, lowest barriers found (electronic energies, gas phase; reactants and products apart; closed-shell steps only; from a machine-learned potential)

reactant: C1N[C@H]1[C@H]1CO1.S=C=NP1C=N1
product: S=C=NP1N=CC[C@H]([C@H]2CN2)O1
barrier: 55.1 ± 0.9 kcal/mol
reaction energy: -80.5 ± 0.8 kcal/mol

reactant: C1N[C@H]1[C@H]1CO1.S=C=NP1C=N1
product: S=C=NP1CO[C@@H]([C@H]2CN2)C=N1
barrier: 70.1 ± 0.8 kcal/mol
reaction energy: -51.6 ± 0.8 kcal/mol

reactant: C/C(=N\C(N)O)C(C)C
product: C/C(=N\C=O)C(C)C.N
barrier: 39.9 ± 0.6 kcal/mol
reaction energy: 6.5 ± 0.6 kcal/mol

reactant: C/C(=N\C(N)O)C(C)C
product: C=C(/N=C/O)C(C)C.N
barrier: 41.0 ± 0.6 kcal/mol
reaction energy: 12.5 ± 0.6 kcal/mol

reactant: C/C(=N\C(N)O)C(C)C
product: CC(=N)C(C)C.NC=O
barrier: 42.0 ± 0.6 kcal/mol
reaction energy: 0.0 ± 0.6 kcal/mol

reactant: C/C(=N\C(N)O)C(C)C
product: C=C(/N=C/N)C(C)C.O
barrier: 48.3 ± 0.7 kcal/mol
reaction energy: 10.6 ± 0.6 kcal/mol

reactant: CC(=S)N1CN1.O=C1CN=N1
product: CC1(N2CN2)OC2=NN(C2)S1
barrier: 54.7 ± 0.8 kcal/mol
reaction energy: 51.2 ± 0.8 kcal/mol

reactant: C/C=C(/CC)C(C)BO
product: BO.C=C/C(=C\C)CC
barrier: 47.7 ± 0.6 kcal/mol
reaction energy: 29.7 ± 0.6 kcal/mol

reactant: C/C=C(/CC)C(C)BO
product: CC[C@H]1[C@@H](C)BO[C@H]1C
barrier: 72.3 ± 0.6 kcal/mol
reaction energy: -7.6 ± 0.6 kcal/mol

reactant: C/C=C(/CC)C(C)BO
product: C.C=C/C(=C\BO)CC
barrier: 74.0 ± 0.7 kcal/mol
reaction energy: 13.3 ± 0.6 kcal/mol

reactant: COC(C#N)NCCCO
product: CO.N#C/C=N/CCCO
barrier: 56.9 ± 0.7 kcal/mol
reaction energy: 15.1 ± 0.7 kcal/mol

reactant: COC(C#N)NCCCO
product: CO.N#C/C=N\CCCO
barrier: 59.7 ± 0.7 kcal/mol
reaction energy: 15.1 ± 0.7 kcal/mol

reactant: COC(C#N)NCCCO
product: C=O.N=C=CNCCCO
barrier: 62.6 ± 0.7 kcal/mol
reaction energy: 40.4 ± 0.7 kcal/mol

reactant: COC(C#N)NCCCO
product: CNCCCO.N#CC=O
barrier: 70.5 ± 0.7 kcal/mol
reaction energy: 17.8 ± 0.7 kcal/mol

reactant: COC(C#N)NCCCO
product: C=CCO.COC(N)C#N
barrier: 77.8 ± 0.7 kcal/mol
reaction energy: 19.1 ± 0.7 kcal/mol

reactant: COC(C#N)NCCCO
product: OCCCNC1[C]NCO1
barrier: 83.8 ± 0.7 kcal/mol
reaction energy: 32.3 ± 0.7 kcal/mol

reactant: FC1=C=[O+][C-]=C1.N=NC1=CCO1
product: N=N[C@]12OC[C@H]1[C@@]13C=C(F)[C@@]12O3
barrier: 10.1 ± 2.2 kcal/mol
reaction energy: -48.9 ± 2.2 kcal/mol